Loss of methane, calculated barrier and reaction energy (gas phase, electronic energies; products apart; closed-shell steps only)

(barrier, reaction energy; kcal/mol)
CS/C(=C\O)OC(=C=N)CN → C.N=C=C(CN)OC(=S)C=O: 63.4 ± 0.8, +1.1 ± 0.8
CS/C(Br)=C(\C)CS → C.C=C(CS)C(=S)Br: 68.3 ± 0.6, +18.0 ± 0.6
CC1(N)NCC=C1Cl → C.Nc1[nH]ccc1Cl: 72.2 ± 0.6, -2.6 ± 0.6
CC1C(S)=C1[SiH2]O → C.O[SiH2]C1=CC1=S: 75.1 ± 0.5, +13.7 ± 0.5
C/C(=N\O)C(Br)C(C)C → C.CC(C)C(Br)C#[N+][O-]: 80.0 ± 0.6, +34.5 ± 0.6
CNSC(C)(CN)C(C)=O → C.CN1SC(C)(CN)C1=O: 82.2 ± 0.8, +4.8 ± 0.7
CC1=NCCC(=O)/C1=C(\C)O → C.CC1=NCCC(=O)C1=C=O: 82.9 ± 0.8, +9.6 ± 0.8
CCN[C@H](C)[C@@](C)(O)F → C.CCNC(C)C(=O)F: 89.5 ± 0.6, +9.3 ± 0.6
C[C@H](N)N(C#N)[C@H](C)N → C.CC(N)N(C#N)C=N: 90.9 ± 2.1, +10.6 ± 0.6
CCC/C=C(C)/C=C(/C)O → C.CCC/C=C(\C)C=C=O: 91.2 ± 0.4, +15.7 ± 0.4
CCC#CO → C.C=C=C=O: 96.9 ± 0.2, +7.3 ± 0.2
CCC(C)C/C=C(\C)S → C.CCC(C)CC=C=S: 99.4 ± 0.6, +21.2 ± 0.6